Calculated relative energies of isomers, kcal/mol (gas phase, electronic energies; best shapes found; from a machine-learned potential, ±0.6 kcal/mol)

CCC(=C=O)C#CC#N ≈ C/C=C(/C#CC#N)C=O < CC1C(=C=O)C1=C=C=N
0.0, 0.0, 46.6

COC1=CC(=O)C(F)C1 < C#CCC(F)C(=O)OC < COC(=O)C1C/C1=C/F < COC1=C(F)CC=CO1 < C=C1CC1(F)C(=O)OC < C#CC/C(F)=C(\O)OC < C#C[C@H]1[C@@H](F)[C@@]1(O)OC < CO[C@H]1OC=C=C[C@H]1F < C=C=CO/C(=C/F)OC < CO[C@]1(O)C=C=C[C@H]1F
0.0, 24.2, 25.5, 25.8, 30.1, 53.7, 63.7, 67.2, 67.8, 78.7